Computed activation energies (gas phase, no zero-point energy; relative to separate molecules; from a machine-learned potential, ±0.5 kcal/mol)

C=[C:1]=[CH2:2].CN(N)[OH:3]>>C=[C:1]([CH3:2])[O:3]N(C)N
broken O3–H4; formed C1–O3, C2–H4
activation energy 48.8 kcal/mol